Calculated reactions, lowest barriers found (gas phase, no zero-point energy; reactants and products apart; closed-shell steps only)

Start: C/C=C\c1ccco1.O=[O+][O-]
1. C[C@H]1OOO[C@H]1c1ccco1; Ea = 8 ± 3 kJ/mol   ΔE = -228 ± 2 kJ/mol  ([3+2] cycloaddition)
2. C/C=C\[C@]12OC=C[C@H]1OOO2; Ea = 19 ± 2 kJ/mol   ΔE = -176 ± 2 kJ/mol  ([3+2] cycloaddition)

* * *

Start: C/C(Cl)=C\O
1. CC(Cl)C=O; Ea = 268 ± 1 kJ/mol   ΔE = -34 ± 1 kJ/mol  ([1,3] hydrogen shift)
2. C=C=CO.Cl; Ea = 317 ± 1 kJ/mol   ΔE = 139 ± 1 kJ/mol  (loss of hydrogen chloride)

* * *

Start: C=C/C=C/C#CC.C=[N+](C)[O-]
1. C=C[C@H]1ON(C)C[C@@H]1C#CC; Ea = 56 ± 3 kJ/mol   ΔE = -101 ± 3 kJ/mol  ([3+2] cycloaddition)
2. CC#C/C=C/C1CON(C)C1; Ea = 62 ± 3 kJ/mol   ΔE = -111 ± 3 kJ/mol  ([3+2] cycloaddition)
3. C=C/C=C/C1=C(C)CN(C)O1; Ea = 67 ± 3 kJ/mol   ΔE = -195 ± 3 kJ/mol  ([3+2] cycloaddition)